Calculated relative energies of isomers, kJ/mol (gas phase, electronic energies; best shapes found)

| isomer | energy |
|---|---|
| C[C@]1(F)OCC[C@@H](Br)C(=S)O1 | 0 |
| CC1(F)OCCS/C(=C\Br)O1 | 31 ± 3 |
| C=COC(C)(F)OC(=S)CBr | 57 ± 3 |
| C=COC(C)(F)O/C(S)=C/Br | 104 ± 3 |

| isomer | energy |
|---|---|
| O=c1[nH]nc(O)[nH]1 | 0 |
| Oc1nnc(O)[nH]1 | 57 ± 2 |
| N/C(O)=N\N=C=O | 85 ± 2 |
| OC1=NC(O)N=N1 | 159 ± 2 |
| Oc1nnc([OH2+])[n-]1 | 311 ± 2 |

| isomer | energy |
|---|---|
| O=C1O[C@H]2CO[C@@H]1O2 | 0 |
| O=CCOC1OC1=O | 130 ± 1 |
| OC1=C2OCC(O1)O2 | 296 ± 1 |

| isomer | energy |
|---|---|
| O=C(CO)CSS | 0 |
| O=C(CS)COS | 107 ± 2 |
| OC1(CS)COS1 | 128 ± 2 |
| OC1(COS)CS1 | 135 ± 2 |
| O/C(=C/S)COS | 142 ± 2 |
| O/C(=C/OS)CS | 145 ± 2 |

| isomer | energy |
|---|---|
| C[C@]1(Cl)CN2C[C@H]2[C@@]1(N)CN | 0 |
| C[C@H](Cl)CN1C[C@H]1/C(N)=C/N | 25 ± 3 |
| C[C@H](Cl)CN1C[C@H]1C(=N)CN | 36 ± 3 |
| CC(Cl)(CN1CC1)C(=N)CN | 45 ± 3 |
| C[C@]1(Cl)CN2C[C-]2[C@@]1([NH3+])CN | 279 ± 3 |

| isomer | energy |
|---|---|
| C=C(C)C(=O)C(=S)CF | 0 |
| C=C1CO/C1=C(/S)CF | 83 ± 3 |
| CC1=C(C(=S)CF)OC1 | 91 ± 3 |
| CC1=CO/C1=C(/S)CF | 105 ± 3 |
| CC1=C(/C(S)=C\F)OC1 | 110 ± 3 |
| CC1C=[O+]/C1=C(/[S-])CF | 222 ± 9 |